[R]CSSCCC(C)=O: computed barriers for 5 substituents R (electronic energies, gas phase; closed-shell steps only; lowest routes found; machine-learned potential, ±3 kJ/mol)

R = trifluoromethoxy: CC(=O)CCSSCOC(F)(F)F → CC(=O)CC=S.FC(F)(F)OCS

barrier, kJ/mol
C=C(C)CSSCCC(C)=O → C=C(C)CS.CC(=O)CC=S: 310
CC(=O)CCSSCC(C)C → CC(=O)CC=S.CC(C)CS: 308
CC(=O)CCSSCC1CO1 → CC(=O)CC=S.SCC1CO1: 309
CSSCCC(C)=O → CC(=O)CC=S.CS: 300
CC(=O)CCSSCOC(F)(F)F → CC(=O)CC=S.FC(F)(F)OCS: 311